Isomers by computed energy, kcal/mol (electronic energies, gas phase; best shapes found)

| isomer | energy |
|---|---|
| C=C(F)O[SiH](C)F | 0.0 |
| C[SiH](F)CC(=O)F | 1.6 ± 0.5 |
| C[SiH](F)/C=C(\O)F | 20.3 ± 0.5 |

---

| isomer | energy |
|---|---|
| C#CCOC(=O)OC | 0.0 |
| C=C=COC(=O)OC | 0.1 ± 0.3 |
| COC(=O)/C=C1/CO1 | 4.5 ± 0.3 |
| COC(=O)OC1=CC1 | 22.1 ± 0.3 |
| COC1OC=C=CO1 | 47.8 ± 0.3 |
| COC1(O)C=C=CO1 | 55.6 ± 0.3 |
| COC12OC=C1CO2 | 60.9 ± 0.3 |

---

| isomer | energy |
|---|---|
| CCN(C(N)=S)C(OC)OC | 0.0 |
| CCS/C(N)=N/C(OC)OC | 7.3 ± 0.8 |
| CC[NH+](C(=N)[S-])C(OC)OC | 23.8 ± 0.8 |

---

| isomer | energy |
|---|---|
| COCC1CCOC1=O | 0.0 |
| C=CCCOC(=O)OC | 3.9 ± 0.4 |
| C=C(CCO)C(=O)OC | 6.5 ± 0.4 |
| COC1(O)CC=CCO1 | 12.5 ± 0.4 |
| COC1OCC=CCO1 | 28.5 ± 0.4 |

---

| isomer | energy |
|---|---|
| C=C(CCF)C(C)=N | 0.0 |
| C=CC(C)(F)C(C)=N | 0.1 ± 0.6 |
| CC(=N)[C@@]1(C)C[C@H]1F | 10.8 ± 0.6 |
| C=C(N)[C@@]1(C)C[C@H]1F | 14.1 ± 0.6 |

---

| isomer | energy |
|---|---|
| O=CCOC(=O)OCON=O | 0.0 |
| O=CCOC(=O)OC[N+](=O)[O-] | 2.0 ± 0.8 |
| O=CCOC(=O)O/C=[N+](\[O-])O | 20.7 ± 0.8 |
| O=CCOC1(O)OC=[N+]([O-])O1 | 31.3 ± 0.8 |